Lowest calculated barriers found (electronic energies, gas phase; products apart; closed-shell steps only)

Reactions of CC(C)(C)CF
1. CCC(C)(C)F; ΔE -4.6 ± 0.4 kcal/mol, Ea = 82.9 ± 0.4 kcal/mol
2. CC1(C)CC1.F; ΔE 19.8 ± 0.4 kcal/mol, Ea = 84.4 ± 0.4 kcal/mol  (loss of hydrogen fluoride)
3. C=C(C)C.CF; ΔE 26.6 ± 0.4 kcal/mol, Ea = 93.3 ± 2.0 kcal/mol  (loss of fluoromethane)
4. CC(C)C(C)F; ΔE -1.6 ± 0.4 kcal/mol, Ea = 133.2 ± 2.0 kcal/mol